Lowest calculated barriers found (electronic energies, gas phase; reactants and products apart; closed-shell steps only; from a machine-learned potential)

Reactant: C/C(F)=C(\F)Br
Product: F[C@H]1C[C@]1(F)Br
Barrier: 80.8 ± 0.4 kcal/mol
Reaction energy: +12.6 ± 0.4 kcal/mol

Reactant: C/C(F)=C(\F)Br
Product: C=C=C(F)Br.F
Barrier: 81.2 ± 0.4 kcal/mol
Reaction energy: +28.4 ± 0.4 kcal/mol

Reactant: C/C(F)=C(\F)Br
Product: C=C(F)C(F)Br
Barrier: 86.0 ± 0.4 kcal/mol
Reaction energy: -2.5 ± 0.4 kcal/mol

Reactant: C/C(F)=C(\F)Br
Product: FC/C=C(/F)Br
Barrier: 116.9 ± 0.4 kcal/mol
Reaction energy: +0.6 ± 0.4 kcal/mol

Reactant: CCCSC(O)(CC)CCC
Product: CC/C=C(\CC)SCCC.O
Barrier: 67.9 ± 0.8 kcal/mol
Reaction energy: +14.0 ± 0.8 kcal/mol

Reactant: CCCSC(O)(CC)CCC
Product: CCC.CCCSC(=O)CC
Barrier: 84.2 ± 0.8 kcal/mol
Reaction energy: +1.6 ± 0.8 kcal/mol

Reactant: C=c1onc/c1=C\C.CCCC1=NN1
Product: C/C=C1\C=NOC1(C)N1N=C1CCC
Barrier: 18.0 ± 1.0 kcal/mol
Reaction energy: -25.1 ± 1.0 kcal/mol

Reactant: C=c1onc/c1=C\C.CCCC1=NN1
Product: C=C1ON=CC1(CC)C1(CCC)N=N1
Barrier: 24.6 ± 1.0 kcal/mol
Reaction energy: -32.2 ± 1.0 kcal/mol

Reactant: C=c1onc/c1=C\C.CCCC1=NN1
Product: C/C=C1\C=NOC1(C)N1N/C1=C\CC
Barrier: 31.0 ± 1.0 kcal/mol
Reaction energy: -19.5 ± 1.0 kcal/mol

Reactant: C[C@H](O)N1C[C@]1(C)Cl
Product: CC1(Cl)CN1.CC=O
Barrier: 45.9 ± 0.6 kcal/mol
Reaction energy: +13.8 ± 0.6 kcal/mol

Reactant: C[C@H](O)N1C[C@]1(C)Cl
Product: C/C(O)=N\C(C)(C)Cl
Barrier: 62.7 ± 2.1 kcal/mol
Reaction energy: -28.9 ± 0.6 kcal/mol

Reactant: C[C@H](O)N1C[C@]1(C)Cl
Product: C.CC1(Cl)CN1C=O
Barrier: 91.4 ± 0.6 kcal/mol
Reaction energy: +6.2 ± 0.6 kcal/mol